Computed barriers and reaction energies (electronic energies, gas phase; relative to separate molecules; products apart, ions in contact; closed-shell steps only; machine-learned potential)

NC[C:1](CO)([OH:2])[CH2:3]N>>NC/[C:1](CO)=[CH:3]\N.[OH2:2]
broken C1–O2, C3–H4; formed O2–H4
barrier 73.2 ± 0.6 kcal/mol, energy change 13.6 ± 0.6 kcal/mol

NC[C:1](CN)([OH:2])[CH2:3]O>>NC[C:1](CN)=[CH:3]O.[OH2:2]
broken C1–O2, C3–H4; formed O2–H4
barrier 76.7 ± 0.6 kcal/mol, energy change 18.3 ± 0.6 kcal/mol

NCC(O)(CN)[CH2:1][OH:2]>>NCC(O)(CN)[CH:1]=[O:2].[H:3][H:4]
broken C1–H3, O2–H4; formed H3–H4
barrier 91.5 ± 0.6 kcal/mol, energy change 26.6 ± 0.6 kcal/mol

NC[C:2](CO)([CH2:1]N)[OH:3]>>NC[C:2](CO)=[O:3].N[CH3:1]
broken C1–C2, O3–H4; formed C1–H4
barrier 94.6 ± 0.6 kcal/mol, energy change 16.9 ± 0.6 kcal/mol

NC[C:1](O)(CN)[CH2:2][OH:3]>>NC[CH:1](O)CN.[CH2:2]=[O:3]
broken C1–C2, O3–H4; formed C1–H4
barrier 95.7 ± 0.6 kcal/mol, energy change 25.4 ± 0.6 kcal/mol

CS/[C:3](S)=[CH:4]\F.C[N:1]1CC(=O)[S:2]1>>CS[C@:3]1(S)[S:2]C(=O)C[N:1](C)[C@@H:4]1F
broken N1–S2; formed N1–C4, S2–C3
barrier 22.4 ± 0.9 kcal/mol, energy change -43.9 ± 0.8 kcal/mol

CN1C[C:1](=[O:2])S1.CS/C([SH:3])=[CH:4]\F>>CSC(=[S:3])[C@@H:4](F)[C@@:1]1([OH:2])CN(C)S1
broken S3–H5; formed C1–C4, O2–H5
barrier 23.2 ± 0.8 kcal/mol, energy change -14.7 ± 0.8 kcal/mol

C/[N:1]=N/C=C=C=[C:2]=S>>C[n:1]1ncc#c[c:2]1=S
formed N1–C2
barrier 18.0 ± 0.6 kcal/mol, energy change -2.8 ± 0.6 kcal/mol

C/[N:1]=N/C=C=[C:2]=C=S>>C[N:1]1[N-]C=C=[C:2]1C#[S+]
formed N1–C2
barrier 21.5 ± 0.6 kcal/mol, energy change 6.5 ± 0.6 kcal/mol

C/[N:1]=N/[CH:2]=C=C=C=S>>C[NH:1]N=[C:2]=C=C=C=S
broken C2–H3; formed N1–H3
barrier 51.0 ± 0.6 kcal/mol, energy change 7.4 ± 2.1 kcal/mol

S=C=C=C=C/[N:2]=N/[CH3:1]>>S=C=C=C=C[NH:2]N=[CH2:1]
broken C1–H3; formed N2–H3
barrier 66.7 ± 0.6 kcal/mol, energy change 3.0 ± 0.6 kcal/mol

C/N=N/[CH:1]=C=C=[C:2]=S>>CN=[N+]=[C:1]=C=C=[CH:2][S-]
broken C1–H3; formed C2–H3
barrier 97.0 ± 0.6 kcal/mol, energy change 15.4 ± 0.6 kcal/mol

C/[CH:4]=C1\CCN1.C=CC1=[CH:1][CH:2]1[Cl:3]>>C=CC1=[CH:2][C@H:1]1[C@H:4](C)C1=[NH+]CC1.[Cl-:3]
broken C2–Cl3; formed C1–C4
barrier 10.7 ± 0.8 kcal/mol, energy change -16.2 ± 0.8 kcal/mol

C/[CH:3]=C1\CC[NH:4]1.C=C[C:1]1=[CH:2]C1Cl>>C=C[C@@:1]1([C@@H:3](C)C2=[N:4]CC2)[C@@H](Cl)[CH2:2]1
broken N4–H5; formed C1–C3, C2–H5
barrier 19.5 ± 0.9 kcal/mol, energy change -44.2 ± 0.8 kcal/mol

CC[Si@H:1](C[C@@H](C)NC)[CH2:2][CH:3]=O>>CC[SiH2:1]CC(C)NC.O=[C:3]=[CH2:2]
broken Si1–C2, C3–H4; formed Si1–H4
barrier 61.4 ± 0.8 kcal/mol, energy change 34.0 ± 0.8 kcal/mol

CN[C@H](C)C[Si@@H:2]([CH2:1]C)[CH2:3]C=[O:4]>>C(=[CH2:3])[OH:4].CNC(C)C/[SiH:2]=[CH:1]\C
broken C1–H5, Si2–C3; formed O4–H5
barrier 63.8 ± 0.8 kcal/mol, energy change 61.9 ± 0.8 kcal/mol

CC[Si@@H:1](CC=O)[CH2:2][C@@H:3](C)NC>>CC[SiH2:1]CC=O.CN[C:3](C)=[CH2:2]
broken Si1–C2, C3–H4; formed Si1–H4
barrier 65.8 ± 0.8 kcal/mol, energy change 25.3 ± 0.8 kcal/mol

CC[C:1]#[C:2]CC.ClC1[CH:3]=CC=[CH:4]1>>CC[C:1]1=[C:2](CC)[C@@H:4]2C=C[C@H:3]1[C@H]2Cl
formed C1–C3, C2–C4
barrier 20.3 ± 0.8 kcal/mol, energy change -36.9 ± 0.8 kcal/mol

CCC#C[CH2:1]C.ClC1C=C[CH:2]=[CH:3]1>>CCC#C[C@H:1](C)[C@H:3]1[C@@H](Cl)C=C[CH2:2]1
broken C1–H4; formed C1–C3, H4–C2
barrier 78.1 ± 0.8 kcal/mol, energy change -25.1 ± 0.8 kcal/mol